Computed reactions, easiest found (electronic energies, gas phase; reactants and products apart; closed-shell steps only)

Reactions of CC(O)(O)NPC#CC#CBr

| product | barrier (kJ/mol) | reaction energy (kJ/mol) | kind |
|---|---|---|---|
| CC(=O)NPC#CC#CBr.O | 165 ± 3 | -12 ± 3 | loss of water |
| CC(=O)O.NPC#CC#CBr | 172 ± 3 | -11 ± 3 | loss of acetic acid |
| C/C(O)=N\PC#CC#CBr.O | 219 ± 3 | 32 ± 3 | loss of water |
| C/C(O)=N/PC#CC#CBr.O | 230 ± 3 | 34 ± 3 | loss of water |
| CC(=O)O.N=[PH]=C=CC#CBr | 324 ± 3 | 144 ± 3 | loss of acetic acid |
| CC(O)(O)N1P/C1=C\C#CBr | 364 ± 3 | 36 ± 3 |  |

---

Reactions of C/C=C(\C)C(O)CCl

| product | barrier (kJ/mol) | reaction energy (kJ/mol) | kind |
|---|---|---|---|
| CC[C@]1(C)O[C@H]1CCl | 281 ± 2 | 37 ± 2 |  |
| C/C=C(C)/C=C/Cl.O | 295 ± 2 | 43 ± 2 | loss of water |
| CC[C@]1(C)O[C@@H]1CCl | 295 ± 2 | 42 ± 2 |  |
| C/C=C(\C)C=O.CCl | 380 ± 2 | 42 ± 2 | loss of chloromethane |

---

Reactions of NC(=O)CCO[N+](=O)[O-]

| product | barrier (kJ/mol) | reaction energy (kJ/mol) | kind |
|---|---|---|---|
| NC(=O)CC=O.O=NO | 187 ± 3 | -78 ± 3 |  |
| N=C(O)CCO[N+](=O)[O-] | 195 ± 3 | 51 ± 3 | [1,3] hydrogen shift |
| C=CC(N)=O.O=[N+]([O-])O | 195 ± 3 | 70 ± 3 |  |
| O=C(CCO)N[N+](=O)[O-] | 247 ± 3 | -1 ± 3 |  |
| NC1(O[N+](=O)[O-])CCO1 | 260 ± 3 | 127 ± 3 |  |
| O=NOCCC(=O)[NH2+][O-] | 337 ± 3 | 196 ± 3 | [1,6] shift of a group |

---

Reactions of N#CN1CCC1O

| product | barrier (kJ/mol) | reaction energy (kJ/mol) | kind |
|---|---|---|---|
| N=C=NCCC=O | 118 ± 2 | -33 ± 2 |  |
| N#CNCCC=O | 194 ± 2 | -43 ± 2 |  |
| C=CO.C=NC#N | 227 ± 2 | 92 ± 2 | retro-[2+2] cycloaddition |

---

Reactions of CC(F)CC(C)(C)C

| product | barrier (kJ/mol) | reaction energy (kJ/mol) | kind |
|---|---|---|---|
| C/C=C/C(C)(C)C.F | 247 ± 2 | 59 ± 2 | loss of hydrogen fluoride |
| C=CCC(C)(C)C.F | 249 ± 2 | 67 ± 2 | loss of hydrogen fluoride |
| C.CC(C)=CC(C)F | 459 ± 2 | 83 ± 2 | loss of methane |

---

Reactions of COC1NC/C(=C(/C)F)O1

| product | barrier (kJ/mol) | reaction energy (kJ/mol) | kind |
|---|---|---|---|
| CO/C=N/C/C(O)=C(/C)F | 185 ± 3 | 2 ± 3 |  |
| CO/C=N\CC(=O)C(C)F | 227 ± 3 | -15 ± 3 |  |

---

Reactions of C=C1[C@H]2[C@H](F)N12.ONCSCCl

| product | barrier (kJ/mol) | reaction energy (kJ/mol) | kind |
|---|---|---|---|
| F[C@H]1[C@@H]2[C@H](CONCSCCl)N21 | 268 ± 4 | -74 ± 4 | addition |
| C=C1[C@@H](NCSCCl)N1[C@H](O)F | 383 ± 9 | -308 ± 4 |  |

---

Reactions of C=CC#CCF.SC1ONCS1

| product | barrier (kJ/mol) | reaction energy (kJ/mol) | kind |
|---|---|---|---|
| CC=C=C(CF)SC1ONCS1 | 182 ± 9 | -89 ± 4 | addition |
| C[C@H](C#CCF)S[C@@H]1ONCS1 | 184 ± 9 | -79 ± 4 | addition |